Addition, calculated barrier and reaction energy (gas phase, no zero-point energy; relative to separate molecules; closed-shell steps only; machine-learned potential)

(barrier, reaction energy; kcal/mol)
C=CC=C.CC(=O)OC[Si](C)(C)Cl>>C=CCCC[Si](C)(Cl)COC(C)=O  89.2 ± 1.0  -16.9 ± 0.9
C#N.C[Si](C)(Cl)CC(=O)O>>C[Si](C)(Cl)CC(=O)OC=N  23.1 ± 0.7  -3.8 ± 0.7
C=CC=C.CC(=O)C[Si](C)(C)Cl>>C/C=C\CC(C(C)=O)[Si](C)(C)Cl  45.2 ± 0.8  -20.4 ± 0.8
C=CC=C.C[Si](C)(Cl)CC1CO1>>C/C=C\CC[Si@@](C)(Cl)C[C@@H]1CO1  56.2 ± 2.2  -17.5 ± 0.8
C[Si](C)(Cl)COc1ccccc1.F>>C[Si](C)(Cl)COC1=CC=CC(F)C1  57.7 ± 0.9  +17.2 ± 0.9
C=CC(=C)OC.C[Si](C)(Cl)COC(F)(F)F>>C=C(CCC[Si](C)(Cl)COC(F)(F)F)OC  88.8 ± 1.2  -19.2 ± 1.1